Computed reactions, easiest found (gas phase, no zero-point energy; products apart; closed-shell steps only)

**C=C/C(C)=C(\C)C(=C)C(C)C**
→ C=CC(=C)/C(C)=C(\C)C(C)C: ΔE = 2.9 ± 0.4 kcal/mol, barrier 39.5 ± 0.5 kcal/mol
→ C=C(C(=C)C(C)C)/C(C)=C\C: ΔE = -0.4 ± 0.4 kcal/mol, barrier 40.2 ± 0.5 kcal/mol

* * *

**CC[C@@H](N)[C@@](N)(O)CC**
→ CCC(=O)C(N)CC.N: ΔE = 8.2 ± 0.6 kcal/mol, barrier 41.0 ± 0.6 kcal/mol
→ CCC(=N)C(N)CC.O: ΔE = 13.1 ± 0.6 kcal/mol, barrier 55.9 ± 0.6 kcal/mol

* * *

**C/C=C(/N)C#CC(F)=S**
→ C=CC(N)=C=CC(F)=S: ΔE = -1.7 ± 0.6 kcal/mol, barrier 44.9 ± 0.6 kcal/mol
→ C=CC(=[NH2+])C=C=C(F)[S-]: ΔE = 13.9 ± 0.7 kcal/mol, barrier 54.0 ± 0.7 kcal/mol
→ CCC(=N)C#CC(F)=S: ΔE = 0.5 ± 0.6 kcal/mol, barrier 67.3 ± 0.6 kcal/mol
→ C/C=C1/NC1=C=C(F)S: ΔE = 44.8 ± 0.6 kcal/mol, barrier 68.8 ± 0.7 kcal/mol

* * *

**FC1(Cl)CCC1**
→ Cl.FC1=CCC1: ΔE = 24.6 ± 0.4 kcal/mol, barrier 58.6 ± 0.4 kcal/mol
→ ClC1=CCC1.F: ΔE = 19.4 ± 0.4 kcal/mol, barrier 67.9 ± 0.4 kcal/mol
→ FC1(CCl)CC1: ΔE = 8.0 ± 0.4 kcal/mol, barrier 70.4 ± 0.4 kcal/mol
→ C=C.C=C(F)Cl: ΔE = 29.5 ± 0.4 kcal/mol, barrier 72.7 ± 2.0 kcal/mol
→ Cl.F[C@]12C[C@H]1C2: ΔE = 49.9 ± 0.4 kcal/mol, barrier 77.5 ± 0.5 kcal/mol
→ F[C@@H]1CC[C@@H]1Cl: ΔE = 4.1 ± 0.4 kcal/mol, barrier 78.1 ± 0.4 kcal/mol
→ Cl[C@]12C[C@H]1C2.F: ΔE = 40.8 ± 0.4 kcal/mol, barrier 87.3 ± 0.6 kcal/mol

* * *

**CCC/C(=C\NC)C(C)CC**
→ C=C(/C=N/C)C(C)CC.CC: ΔE = 15.8 ± 0.8 kcal/mol, barrier 68.8 ± 0.8 kcal/mol

* * *

**CSC(S)(CS)CBr**
→ CS.S=C(CS)CBr: ΔE = 18.4 ± 0.6 kcal/mol, barrier 32.9 ± 0.6 kcal/mol
→ CSCC(S)(S)CBr: ΔE = -0.3 ± 0.6 kcal/mol, barrier 63.9 ± 0.6 kcal/mol
→ CS.SC/C(S)=C/Br: ΔE = 21.2 ± 0.6 kcal/mol, barrier 64.3 ± 2.1 kcal/mol
→ C=S.CSC(S)CBr: ΔE = 27.4 ± 0.6 kcal/mol, barrier 78.9 ± 0.6 kcal/mol
→ CS.CSC(=S)CBr: ΔE = 12.4 ± 0.6 kcal/mol, barrier 79.8 ± 0.6 kcal/mol
→ CBr.CSC(=S)CS: ΔE = 11.2 ± 0.6 kcal/mol, barrier 81.0 ± 0.6 kcal/mol
→ CSC(S)(S)CCBr: ΔE = 1.1 ± 0.6 kcal/mol, barrier 93.6 ± 0.6 kcal/mol